Computed activation energies (gas phase, electronic energies; closed-shell steps only; from a machine-learned potential)

**FCC1=CCSC1=S**
1. FCC1=C([S-])[S+]=CC1; activation energy 206 ± 2 kJ/mol  ([1,2] hydrogen shift)
2. FCc1cc[sH+]c1[S-]; activation energy 256 ± 2 kJ/mol  ([1,2] hydrogen shift)
3. C=C1C(=S)SCC1F; activation energy 266 ± 2 kJ/mol  ([1,3] shift of a group)
4. C=C1C=CSC1=S.F; activation energy 324 ± 2 kJ/mol  (loss of hydrogen fluoride)
5. FCc1ccsc1S; activation energy 336 ± 2 kJ/mol  ([1,5] hydrogen shift)


**NC(O)CCF**
1. N.O=CCCF; activation energy 163 ± 2 kJ/mol  (loss of ammonia)
2. N=CCCF.O; activation energy 240 ± 2 kJ/mol  (loss of water)
3. N/C=C\CF.O; activation energy 250 ± 2 kJ/mol  (loss of water)
4. N/C=C/CF.O; activation energy 263 ± 2 kJ/mol  (loss of water)
5. C=CC(N)O.F; activation energy 268 ± 2 kJ/mol  (loss of hydrogen fluoride)
6. CCF.NC=O; activation energy 322 ± 2 kJ/mol
7. NC(=O)CCF.[H][H]; activation energy 339 ± 2 kJ/mol  (loss of hydrogen)
8. CCF.N=CO; activation energy 412 ± 2 kJ/mol


**C=C(F)C(O)(O)/C=N/C**
1. C=C(F)C(=O)/C=N/C.O; activation energy 180 ± 3 kJ/mol  (loss of water)
2. C=N[C@@H]1C(O)(O)[C@@]1(C)F; activation energy 239 ± 3 kJ/mol
3. C/N=C/[C@@]1(O)O[C@@]1(C)F; activation energy 273 ± 3 kJ/mol
4. C=C(F)C(O)=C=NC.O; activation energy 320 ± 3 kJ/mol  (loss of water)
5. C#CC(O)(O)/C=N/C.F; activation energy 327 ± 3 kJ/mol  (loss of hydrogen fluoride)
6. C=C(F)C(=O)O.[C-]#[N+]C.[H][H]; activation energy 342 ± 3 kJ/mol


**N#CCC(N)O**
1. N.N#CCC=O; activation energy 174 ± 2 kJ/mol  (loss of ammonia)
2. C=C=N.NC=O; activation energy 193 ± 2 kJ/mol
3. C=C=N.N=CO; activation energy 219 ± 2 kJ/mol
4. N#C/C=C/N.O; activation energy 247 ± 2 kJ/mol  (loss of water)
5. N#CCC=N.O; activation energy 250 ± 2 kJ/mol  (loss of water)
6. N=C1CC(N)O1; activation energy 339 ± 2 kJ/mol


**CC#C/C(C)=N/C#N**
1. C=C(C#CC)N=C=N; activation energy 250 ± 2 kJ/mol  ([1,5] hydrogen shift)
2. C=C=C=C(C)NC#N; activation energy 257 ± 2 kJ/mol  ([1,5] hydrogen shift)
3. C.C=C=C=C=NC#N; activation energy 452 ± 3 kJ/mol  (loss of methane)


**C#CC1=COOC1F**
1. C#C[C@@]1(C=O)O[C@@H]1F; activation energy 67 ± 9 kJ/mol  ([1,3] shift of a group)


**CC(=O)CC(N)(O)C(C)C**
1. CC(=O)CC(=O)C(C)C.N; activation energy 149 ± 3 kJ/mol  (loss of ammonia)
2. CC(=O)CC(=N)C(C)C.O; activation energy 231 ± 3 kJ/mol  (loss of water)
3. CC(=O)CC(N)=C(C)C.O; activation energy 255 ± 3 kJ/mol  (loss of water)
4. C.C=C=O.CC(C)C(N)=O; activation energy 356 ± 3 kJ/mol


**N=C(ON)C1C=CSO1**
1. N=C(ON)C(=O)/C=C\S; activation energy 242 ± 3 kJ/mol
2. N=C(ON)C(=O)CC=S; activation energy 252 ± 9 kJ/mol
3. N=C(ON)C(C=O)C=S; activation energy 274 ± 9 kJ/mol
4. N=C(ON)/C(O)=C/C=S; activation energy 306 ± 9 kJ/mol